Computed reactant, transition state and product (gas phase, no zero-point energy; ±0.6 kcal/mol)

CO/N=C(\C)CC=N → C=C1CC(N)N1OC

Start (Å)
C 1.109 -1.603 -2.638
O 1.216 -0.754 -1.506
N -0.079 -0.449 -1.072
C -0.049 0.342 -0.066
C 1.208 0.859 0.557
C -1.381 0.749 0.497
C -1.559 0.210 1.885
N -1.577 0.988 2.892
H 2.129 -1.808 -2.949
H 0.566 -1.108 -3.440
H 0.606 -2.533 -2.375
H 0.982 1.447 1.442
H 1.868 0.035 0.823
H 1.749 1.477 -0.161
H -2.164 0.363 -0.155
H -1.447 1.836 0.545
H -1.649 -0.876 1.967
H -1.696 0.454 3.752

Saddle point (Å), 48.9 kcal/mol above the start
C 1.072 -2.284 -1.715
O 1.203 -1.073 -0.997
N -0.073 -0.517 -0.856
C 0.024 0.709 -0.370
C 1.098 1.368 0.219
C -1.382 1.165 -0.006
C -1.534 0.368 1.235
N -0.691 0.620 2.206
H 2.072 -2.704 -1.782
H 0.678 -2.100 -2.715
H 0.412 -2.974 -1.188
H 0.229 1.050 1.789
H 2.086 0.939 0.151
H 1.023 2.442 0.336
H -2.110 0.877 -0.756
H -1.410 2.240 0.172
H -2.245 -0.441 1.323
H -0.620 -0.055 2.953

Product (Å), 20.2 kcal/mol from the start
C 0.983 -2.301 -0.641
O 0.973 -1.041 0.014
N -0.167 -0.328 -0.395
C 0.025 1.053 -0.639
C 1.082 1.731 -1.069
C -1.323 1.369 -0.024
C -1.195 -0.007 0.666
N -0.725 0.105 2.013
H 1.874 -2.811 -0.283
H 1.031 -2.174 -1.721
H 0.097 -2.883 -0.383
H 0.067 0.737 2.054
H 1.997 1.218 -1.323
H 1.038 2.804 -1.165
H -2.136 1.430 -0.742
H -1.352 2.211 0.662
H -2.041 -0.689 0.628
H -0.399 -0.791 2.347

Bond lengths, start to saddle to product (Å; atoms in order): C5–H12 1.09, 1.82, 3.43; N3–C7 3.37, 2.70, 1.51; N8–H12 2.98, 1.10, 1.01